Loss of ethylene, calculated barrier and reaction energy (gas phase, no zero-point energy; products apart; closed-shell steps only)

barrier, reaction energy in kJ/mol
- CCOC(=C=S)C(C)N → C=C.CC(N)C(=O)C=S: 199 ± 3, 18 ± 3
- CCC1C(=O)CN1O → C=C.OC1=CN(O)C1: 291 ± 2, 190 ± 2
- C=CN(CC)C(=C)Br → C=C.C=C/N=C(/C)Br: 215 ± 2, 46 ± 2
- CCC(C)(C)/N=C(/C)OC → C=C.COC(C)N=C(C)C: 271 ± 3, 124 ± 3
- CCOC#CC(C)C → C=C.CC(C)C=C=O: 144 ± 1, -46 ± 1
- C=CN(C)C(C)/C=N/C → C/N=C/C(C)=N/C.C=C: 313 ± 3, 61 ± 3
- C=C1COC(Br)N1CC → C=C.CC1=NC(Br)OC1: 236 ± 3, 73 ± 3
- CCN=C=S → C=C.N=C=S: 302 ± 2, 99 ± 1
- CC[C@](C#N)(C=N)[C@@H](O)OC → C=C.COC(O)C(=C=N)C=N: 287 ± 3, 183 ± 3
- C=CC(O)N(C)[SiH2]C → C=C.C[SiH2]N(C)C=O: 302 ± 2, -13 ± 2
- CCN=C=S → C=C.N#CS: 207 ± 2, 134 ± 2
- C=C=C(Cl)C(C=N)CC → C=C.C=C=C(Cl)/C=C/N: 234 ± 3, 113 ± 3